Lowest calculated barriers found (gas phase, electronic energies; products apart; closed-shell steps only; machine-learned potential)

Start: C#CCOCF

| product | barrier (kcal/mol) | reaction energy (kcal/mol) | kind |
|---|---|---|---|
| C=C=C.O=CF | 46.0 ± 0.4 | -6.8 ± 0.4 |  |
| C=C=CF.C=O | 64.0 ± 0.5 | 19.0 ± 0.4 | loss of formaldehyde |
| C#CCF.C=O | 80.1 ± 0.5 | 18.5 ± 0.4 | loss of formaldehyde |
| FCOC1=CC1 | 90.8 ± 2.0 | 18.4 ± 0.4 |  |

Start: OC/C(O)=C\S

| product | barrier (kcal/mol) | reaction energy (kcal/mol) | kind |
|---|---|---|---|
| C=C(O)C=S.O | 39.4 ± 0.5 | 3.1 ± 0.4 | loss of water |
| O=C(CO)CS | 59.8 ± 0.4 | -10.5 ± 0.4 | [1,3] hydrogen shift |
| OC1(CS)CO1 | 65.0 ± 0.4 | 8.8 ± 0.4 |  |
| C=C(O)C(O)S | 75.9 ± 0.4 | -1.4 ± 0.4 | [1,3] shift of a group |
| O.OC=C=CS | 90.1 ± 0.4 | 28.4 ± 0.4 | loss of water |

Start: COC(=O)COCC(=O)OC

| product | barrier (kcal/mol) | reaction energy (kcal/mol) | kind |
|---|---|---|---|
| CO[C@@H]1O[C@@]2(OC)CO[C@@H]1O2 | 75.5 ± 0.4 | 25.2 ± 0.5 |  |
| COC(=O)CO/C=C(/O)OC | 76.6 ± 0.4 | 30.4 ± 0.4 | [1,3] hydrogen shift |
| CO.COC(=O)COC=C=O | 79.6 ± 0.4 | 52.6 ± 0.4 | loss of methanol |
| CO.COC(=O)C1OCC1=O | 83.2 ± 0.5 | 38.7 ± 0.4 | loss of methanol |
| C=O.COC(=O)COC[C]O | 107.8 ± 0.5 | 83.9 ± 0.5 | loss of formaldehyde |

Start: CC1(C(=O)O)CCC1

| product | barrier (kcal/mol) | reaction energy (kcal/mol) | kind |
|---|---|---|---|
| CCCC1(C)OC1=O | 68.2 ± 0.3 | 18.6 ± 0.3 |  |
| CC1CCC1.O=C=O | 74.8 ± 0.3 | -2.9 ± 0.3 | loss of carbon dioxide |
| CC1(O)CCCC1=O | 109.3 ± 0.3 | -3.4 ± 0.3 |  |
| CC(=C=O)CCCO | 110.6 ± 2.0 | 25.1 ± 0.3 |  |